Isomers, calculated energies in eV (gas phase, electronic energies; best shapes found; ±0.03 eV)

| isomer | energy |
|---|---|
| Fc1ccc(Cl)o1 | 0.00 |
| O=C(F)C=C=CCl | 0.42 |
| O=C(Cl)C=C=CF | 0.89 |
| O=C(Cl)CC#CF | 1.46 |

| isomer | energy |
|---|---|
| COCCOc1ccco1 | 0.00 |
| C=C=CC(=O)OCCOC | 0.35 |
| C#CCC(=O)OCCOC | 0.49 |
| C#C/C=C(/O)OCCOC | 1.41 |
| COCCOC1C=C=CO1 | 3.10 |

| isomer | energy |
|---|---|
| C=C(F)C(=S)CC | 0.00 |
| CCC1=C(F)CS1 | 0.15 |
| CC/C(F)=C1/CS1 | 0.45 |
| CC=C=C(F)CS | 0.84 |
| CCC1=C(CF)S1 | 1.32 |

| isomer | energy |
|---|---|
| C#CC(C=O)CCl | 0.00 |
| C#C/C(=C\Cl)CO | 0.32 |
| C#C[C@@H]1CO[C@H]1Cl | 0.69 |
| C#C[C@H]1OC[C@@H]1Cl | 0.87 |

| isomer | energy |
|---|---|
| C=NC(F)(CS)COC | 0.00 |
| CNC(F)(C=S)COC | 0.22 |
| COC[C@@]1(F)[C@@H](S)N1C | 0.86 |

| isomer | energy |
|---|---|
| C=CCC(=O)OCN | 0.00 |
| C=C/C=C(\O)OCN | 1.04 |
| C=CCC1(O)NCO1 | 1.21 |

| isomer | energy |
|---|---|
| C=C(CC)CC(=O)OCBr | 0.00 |
| CCC/C=C\C(=O)OCBr | 0.01 |
| O=C(CC1CCC1)OCBr | 0.18 |
| O/C(=C/C1CCC1)OCBr | 1.22 |

| isomer | energy |
|---|---|
| CC(=S)[C@H]1[BH2-][O+](C[C@@H]2CN2)C1 | 0.00 |
| BC(CO/C=C\CN)C(=C)S | 0.03 |
| CC1=[S+][BH2-][C@H]1COC[C@@H]1CN1 | 0.06 |
| B[C@@H](COC[C@@H]1CN1)C(=C)S | 0.55 |
| BC(COC/C=[NH+]/[CH2-])C(=C)S | 1.45 |

| isomer | energy |
|---|---|
| COCCC(=O)OC(C)N | 0.00 |
| COCCC(=O)OCCN | 0.39 |
| NCCOC1(O)CCOC1 | 0.84 |

| isomer | energy |
|---|---|
| NCc1ccc(CO)o1 | 0.00 |
| C=C1C=CC(O)(CN)O1 | 0.02 |
| N/C=C/C=C\C(=O)CO | 0.11 |
| NCC(=O)/C=C\C=C/O | 0.37 |
| NCC1C=C/C(=C\O)O1 | 0.69 |
| OC[C@@H]1C=C[C@]2(CN2)O1 | 1.22 |